Computed reactions and their energies (electronic energies, gas phase; products apart; closed-shell steps only)

reactant: [O+]#C[C:1]1=C[BH-]=N[CH2:2]1
product: O=C=[C:1]=CBN=[CH2:2]
bonds: broken C1–C2
reaction energy: +0.05 ± 0.02 eV

reactant: [O+]#[C:1][C:2]1=[CH:4][BH-]=N[CH2:3]1
product: O=[C:1]1[C@H:2]2[CH:3]=NB[C@@H:4]12
bonds: broken C3–H5; formed C1–C4, C2–H5
reaction energy: -0.42 ± 0.02 eV

reactant: [O+]#[C:1]C1=C[BH-]=N[CH2:2]1
product: O=[CH:1]C1=CBN=[CH:2]1
bonds: broken C2–H3; formed C1–H3
reaction energy: -0.60 ± 0.02 eV

reactant: [O+]#CC1=C[BH-:2]=[N:1]C1
product: O=C=C1C=[B:2][NH:1]C1
bonds: broken B2–H3; formed N1–H3
reaction energy: +0.89 ± 0.09 eV

---

reactant: COC[C:1]1([CH3:2])CC/C(=[CH:3]/N)[S:4]1
product: COC[C:1](CCC([CH2:3]N)=[S:4])=[CH2:2]
bonds: broken C1–S4, C2–H5; formed C3–H5
reaction energy: +1.04 ± 0.03 eV

---

reactant: CC(/[NH+]=C\[CH:1](C)C)=[O:2]
product: C/C(=[NH+]/C=[C:1](C)C)[OH:2]
bonds: broken C1–H3; formed O2–H3
reaction energy: -0.43 ± 0.02 eV

reactant: CC(/[NH+]=[CH:3]\[CH:1](C)[CH3:2])=[O:4]
product: CC1=[NH+][CH2:3][CH2:2][CH:1](C)[O:4]1
bonds: broken C1–C3, C2–H5; formed C1–O4, C2–C3, C3–H5
reaction energy: -1.06 ± 0.02 eV

reactant: CC(/[NH+]=[CH:2]\[CH:1](C)C)=[O:3]
product: C/C(N[CH:2])=[O+:3]/[CH:1](C)C
bonds: broken C1–C2; formed C1–O3
reaction energy: +2.89 ± 0.02 eV

---

reactant: C=[C:1]1[NH:2]C(F)=C[CH2:3][O:4]1
product: C=[C:1]=[O:4].FC(C=[CH2:3])=[NH:2]
bonds: broken C1–N2, C3–O4
reaction energy: +0.49 ± 0.03 eV

reactant: C=[C:1]1[NH:2]C(F)=CC[O:3]1
product: C=[C:1]=[N:2]/C(F)=C\C[OH:3]
bonds: broken C1–O3, N2–H4; formed O3–H4
reaction energy: +0.86 ± 0.02 eV

reactant: C=C1OCC=[C:2]([F:3])[NH:1]1
product: C=C1OCC=[C:2]=[N:1]1.[FH:3]
bonds: broken N1–H4, C2–F3; formed F3–H4
reaction energy: +2.16 ± 0.03 eV